Calculated relative energies of isomers, kJ/mol (electronic energies, gas phase; best shapes found; machine-learned potential)

| isomer | energy |
|---|---|
| C[C@H]1C[C@](C)(/C=N/N)C1=S | 0 |
| CC1=C(S)C(C)(/C=N/N)C1 | 16 ± 3 |
| C/C=C(\[S-])C/C(C)=C\N=[NH2+] | 114 ± 9 |
| C/C(=C/[N-]N)CC(C)C#[S+] | 178 ± 9 |